Calculated relative energies of isomers, kcal/mol (electronic energies, gas phase; best shapes found; from a machine-learned potential, ±0.3 kcal/mol)

C=CP(F)Cl < C/C(Cl)=P/F < F/P=C/CCl < FP1CC1Cl < C=C(Cl)PF < FC1CP1Cl
0.0, 18.4, 20.3, 21.6, 25.0, 29.1

---

CB1CC[C@H](C)[C@@H]1C < C[C@@H]1[C@H](C)BC[C@H]1C < CB1[C@H](C)[C@H](C)[C@@H]1C < C=CC(CC)CBC < C=C[C@H](C)[C@H](C)BC
0.0, 11.5, 21.0, 25.5, 26.5